Computed reactions, easiest found (gas phase, electronic energies; products apart; closed-shell steps only; ±3 kJ/mol)

reaction, reaction energy, barrier (kJ/mol)
C=C(C)SCN(O)C(C)C -> C=C(C)SCN=C(C)C.O | -109 | 272
C=C(C)SCN(O)C(C)C -> C=C(C)SCN=O.CCC | 104 | 446